CCCC(=O)OC(C)=O with 9 partners: lowest computed barriers found (gas phase, electronic energies; reactants and products apart; closed-shell steps only; from a machine-learned potential)

| partner | products | barrier (kcal/mol) | reaction energy (kcal/mol) |
|---|---|---|---|
| hydroxyborane | CCCC(=[OH+])O[BH2-]OC(C)=O | 9 ± 1 | -27 ± 1 |
| boron trifluoride | CC(=O)OB(F)F.CCCC(=O)F | 14 ± 1 | +5 ± 1 |
| hydrazine | CC(=O)NN.CCCC(=O)O | 3 ± 1 | -18 ± 1 |
| formic acid | CCCC(=O)OC(C)(O)OC=O | 12 ± 1 | -5 ± 1 |
| formonitrile oxide | CCCC1(OC(C)=O)OC=NO1 | 17 ± 1 | -33 ± 1 |
| ethanol | CCCC(=O)O.CCOC(C)=O | 34 ± 1 | -16 ± 1 |
| imidazole | CCC[C@@](O)(OC(C)=O)[C@@H]1C=NC=N1 | 45 ± 1 | +7 ± 1 |
| ozone | CC(=O)OC(=O)CC(C)OOO | 25 ± 2 | -48 ± 1 |
| phosphine | CC(=O)O.CCCC(=O)P | 56 ± 1 | -1 ± 1 |